Lowest calculated barriers found (gas phase, no zero-point energy; relative to separate molecules; products apart, ions in contact; ±2 kJ/mol)

{
  "reactant": "N=CCCl.NN",
  "reactions_kj_mol": [
    {
      "product": "NNC(N)CCl",
      "barrier": 145,
      "reaction_energy": -95,
      "type": "addition"
    },
    {
      "product": "N=CC[NH2+]N.[Cl-]",
      "barrier": 220,
      "reaction_energy": -39,
      "type": "substitution at carbon"
    },
    {
      "product": "CCl.N=CNN",
      "barrier": 245,
      "reaction_energy": -44
    },
    {
      "product": "C=N.NNCCl",
      "barrier": 453,
      "reaction_energy": 12
    }
  ]
}

{
  "reactant": "C#N.CSCC=N",
  "reactions_kj_mol": [
    {
      "product": "CS/C=C/NC=N",
      "barrier": 150,
      "reaction_energy": -47,
      "type": "addition"
    },
    {
      "product": "CSC/C=N/C=N",
      "barrier": 214,
      "reaction_energy": -44,
      "type": "addition"
    },
    {
      "product": "C=NN/C=C/SC",
      "barrier": 221,
      "reaction_energy": 74,
      "type": "addition"
    }
  ]
}

{
  "reactant": "C[SiH2]C(C)(C#CO)C(C)=N",
  "reactions_kj_mol": [
    {
      "product": "C[SiH2]C(C)(C#C[O-])C(C)=[NH2+]",
      "barrier": 90,
      "reaction_energy": -5,
      "type": "[1,6] hydrogen shift"
    },
    {
      "product": "C[SiH2]C(C)(C=C=O)C(C)=N",
      "barrier": 249,
      "reaction_energy": -120
    },
    {
      "product": "C/[SiH]=C(/C)C#CO.CC=N",
      "barrier": 329,
      "reaction_energy": 179
    }
  ]
}